Computed reactant, transition state and product (gas phase, electronic energies; ±3 kJ/mol)

C=C/C(=C\C=N)C(Br)CO → OCC(Br)C1=CCNC=C1 (ring closure (ring of 6))

20
reactant, positions in Å
C -0.649 2.501 0.545
C -0.021 1.386 0.921
C 0.035 0.141 0.117
C -0.881 -0.839 0.151
C -2.110 -0.906 0.967
N -2.848 0.034 1.413
C 1.291 0.009 -0.699
Br 1.203 1.249 -2.227
C 1.609 -1.358 -1.288
O 1.773 -2.338 -0.280
H -1.214 2.545 -0.377
H -0.604 3.398 1.146
H 0.563 1.387 1.836
H -0.687 -1.742 -0.413
H -2.426 -1.924 1.196
H -2.481 0.942 1.132
H 2.140 0.376 -0.124
H 2.499 -1.271 -1.910
H 0.793 -1.685 -1.928
H 2.648 -2.243 0.099

20
transition state, 126 kJ/mol above the reactant
C -1.123 1.868 1.376
C 0.024 1.291 0.803
C 0.062 0.282 -0.160
C -0.941 -0.711 -0.228
C -2.062 -0.630 0.582
N -2.632 0.535 0.947
C 1.380 0.054 -0.844
Br 1.375 1.063 -2.536
C 1.761 -1.372 -1.204
O 1.810 -2.201 -0.058
H -1.753 2.507 0.783
H -1.044 2.201 2.405
H 0.975 1.494 1.289
H -0.666 -1.673 -0.635
H -2.416 -1.530 1.075
H -2.629 1.111 0.116
H 2.176 0.524 -0.269
H 2.714 -1.359 -1.734
H 1.021 -1.802 -1.876
H 2.601 -1.991 0.440

20
product, -89 kJ/mol relative to the reactant
C -1.297 1.277 1.455
C 0.011 1.163 0.724
C 0.162 0.215 -0.216
C -0.987 -0.587 -0.615
C -2.212 -0.153 -0.258
N -2.374 0.969 0.527
C 1.489 -0.007 -0.857
Br 1.393 0.329 -2.794
C 2.036 -1.419 -0.691
O 2.197 -1.752 0.674
H -1.444 2.286 1.837
H -1.299 0.589 2.315
H 0.834 1.804 1.009
H -0.882 -1.419 -1.292
H -3.116 -0.607 -0.636
H -3.301 1.111 0.888
H 2.208 0.723 -0.492
H 2.975 -1.508 -1.242
H 1.333 -2.140 -1.102
H 2.906 -1.217 1.037

Changing bonds at start, saddle and product (Å; atoms numbered as listed): C1-N6 3.42, 2.06, 1.46